Substituent effects on [R]CC(=O)C=C with vinyl alcohol (addition), calculated (gas phase, electronic energies; relative to separate molecules; lowest routes found; ±0.7 kcal/mol)

R = 2-thienyl: C=CC(=O)Cc1cccs1.C=CO → O=CCCCC(=O)Cc1cccs1

R,barrier relative to R = H / kcal/mol,reaction energy / kcal/mol
bromo,-5.3,-32.9
2-thienyl,-5.0,-32.4
formyl,-4.9,-32.7
cyanomethyl,-4.3,-31.9
carbamoyl,-3.7,-32.4
carboxymethyl,-2.9,-32.2
chloromethyl,-2.5,-32.4
H,0.0,-33.1
(R = H: 24.4 kcal/mol)